Computed reactions, easiest found (electronic energies, gas phase; reactants and products apart; closed-shell steps only; machine-learned potential)

Start: NC(F)C=C=O.SN1CCCO1

| product | barrier (kcal/mol) | reaction energy (kcal/mol) |
|---|---|---|
| NC(F)/C=C(\O)SN1CCCO1 | 36 ± 1 | -21 ± 1 |
| N[C@H](F)[C@@H]1CCCN(S)OC1=O | 63 ± 1 | -43 ± 1 |

---

Start: O=CCC(Cl)Cc1ccco1

| product | barrier (kcal/mol) | reaction energy (kcal/mol) |
|---|---|---|
| Cl[C@H]1C=CO[C@@]2(CC=CO2)C1 | 58 ± 1 | 6 ± 1 |
| Cl[C@H]1C=CO[C@]2(CC=CO2)C1 | 59 ± 1 | 8 ± 1 |
| C=C1CC=CO1.O=C/C=C/Cl | 64 ± 1 | 41 ± 1 |
| O=C[C@H]1[C@@H](Cl)C[C@]12C=CCO2 | 69 ± 1 | 24 ± 1 |
| O=C1C[C@H](Cl)C[C@@H]2C=C[C@@H]1O2 | 72 ± 1 | 51 ± 1 |
| O=CCC(Cl)C=C=C/C=C\O | 86 ± 1 | 38 ± 1 |
| O=CC=C=CCC(Cl)CC=O | 94 ± 1 | 30 ± 1 |

---

Start: C=C/C=C(/C)BOC

| product | barrier (kcal/mol) | reaction energy (kcal/mol) |
|---|---|---|
| COB1CC=CC1C | 29 ± 1 | -17 ± 1 |

---

Start: CC12CN(N)CN(C1)O2

| product | barrier (kcal/mol) | reaction energy (kcal/mol) |
|---|---|---|
| C=NCN(N)CC(C)=O | 37 ± 2 | -38 ± 1 |
| CC1([O-])C[NH+]=CN(N)C1 | 46 ± 1 | -26 ± 1 |
| CC1(C)CN(N)C=NO1 | 59 ± 2 | -24 ± 1 |
| CC12C=NCN(C1)O2.N | 65 ± 2 | -9 ± 1 |

---

Start: N=CC(SC1=CC1)C(=O)S

| product | barrier (kcal/mol) | reaction energy (kcal/mol) |
|---|---|---|
| O=C(S)/C=C/NC1CC1=S | 31 ± 1 | -19 ± 1 |
| N=CC(SC1=CC1)C(O)=S | 34 ± 1 | 2 ± 1 |
| N=C/C=C(\S)OC1CC1=S | 38 ± 1 | 8 ± 1 |
| N[C@H]1[C@@H](C(=O)S)SC12C=C2 | 45 ± 1 | -6 ± 1 |
| N=C[CH-][SH+]C1=CC1.O=C=S | 51 ± 1 | 46 ± 1 |
| N=C=CC(=O)S.S=C1CC1 | 58 ± 1 | 8 ± 1 |
| O=C(S)C1C=NC2(CC2)S1 | 66 ± 1 | -44 ± 1 |
| N=CCSC1=CC1.O=C=S | 73 ± 1 | -10 ± 1 |

---

Start: C/C=C(\F)B(O)CO

| product | barrier (kcal/mol) | reaction energy (kcal/mol) |
|---|---|---|
| CCC1(F)COB1O | 59 ± 1 | -23 ± 1 |
| CCC1(F)OB1CO | 67 ± 1 | 28 ± 1 |
| C/C=C(\F)CB=O.O | 70 ± 1 | 0 ± 1 |
| C/C=C(\F)BO.C=O | 135 ± 1 | 25 ± 1 |

---

Start: CC(C)(OCl)C1=NC1=N

| product | barrier (kcal/mol) | reaction energy (kcal/mol) |
|---|---|---|
| CC(C)(C#N)OCl.[C-]#[NH+] | 18 ± 1 | -13 ± 1 |
| CC(C)(/C=N/C#N)OCl | 62 ± 1 | -33 ± 1 |
| COC(C)(Cl)C1=NC1=N | 66 ± 1 | -29 ± 1 |

---

Start: C=C1CC2=C(C=CC2)O1

| product | barrier (kcal/mol) | reaction energy (kcal/mol) |
|---|---|---|
| C=C1CC2=CCC=C2O1 | 29 ± 1 | -3 ± 1 |
| C=C1CC2C=CC=C2O1 | 34 ± 1 | 1 ± 1 |
| C=C/C=C1/CC=CC1=O | 75 ± 1 | -12 ± 1 |
| C=c1cc2c(o1)=CCC2 | 80 ± 1 | -9 ± 1 |

---

Start: COC(=O)C(C[SiH3])CC=O

| product | barrier (kcal/mol) | reaction energy (kcal/mol) |
|---|---|---|
| COC(=O)C1CCO[SiH2]C1 | 40 ± 1 | -39 ± 1 |
| CO[C@H]1O[C@H]2C[C@@H]1C[SiH2]O2 | 45 ± 1 | -28 ± 1 |
| CO[C@H]1O[SiH2]C[C@H]1CC=O | 48 ± 1 | -19 ± 1 |
| COC1=C(C[SiH3])CC(O)O1 | 52 ± 1 | 19 ± 1 |
| CO[SiH2]CC(C=O)CC=O | 53 ± 1 | -14 ± 1 |
| COC(=O)C(/C=C/O)C[SiH3] | 69 ± 1 | 10 ± 1 |
| C.O=CCC1C[SiH2]OC1=O | 77 ± 1 | -34 ± 1 |
| CO.O=C=C(C[SiH3])CC=O | 80 ± 1 | 43 ± 1 |
| C=O.O=CCC([C]O)C[SiH3] | 106 ± 1 | 87 ± 1 |

---

Start: CP(C)CCCC=O

| product | barrier (kcal/mol) | reaction energy (kcal/mol) |
|---|---|---|
| C=CO.C=CP(C)C | 58 ± 1 | 33 ± 1 |
| CP(C)CC/C=C/O | 72 ± 1 | 9 ± 1 |
| C=CCP(C)C.C=O | 75 ± 1 | 31 ± 1 |
| C=C=O.CCP(C)C | 89 ± 1 | 21 ± 1 |
| CCCP(C)CC=O | 95 ± 1 | 0 ± 1 |

---

Start: CC1(O)C=C1.N=CNC#CO

| product | barrier (kcal/mol) | reaction energy (kcal/mol) |
|---|---|---|
| C[C@]1(O)C[C@@H]1C(=C=O)NC=N | 7 ± 1 | -76 ± 1 |
| C[C@]1(O)C[C@H]1C(=C=O)NC=N | 7 ± 1 | -77 ± 1 |

---

Start: CC[C@](C)(O)[C@@H](C)CCO

| product | barrier (kcal/mol) | reaction energy (kcal/mol) |
|---|---|---|
| C=C(CC)C(C)CCO.O | 68 ± 1 | 13 ± 1 |
| C=C[C@H](C)[C@@](C)(O)CC.O | 71 ± 1 | 9 ± 1 |
| C.CCC(=O)C(C)CCO | 84 ± 1 | 5 ± 1 |
| CC.CC(=O)C(C)CCO | 86 ± 1 | 7 ± 1 |
| CCC(C)=O.CCCCO | 90 ± 1 | 8 ± 1 |
| C=O.CCC(C)(O)C(C)C | 94 ± 1 | 17 ± 1 |